Ring closure (ring of 4): 10 computed examples (gas phase, electronic energies; closed-shell steps only; machine-learned potential)

barrier, reaction energy in kJ/mol
CN=C=NC1=C=CC=N1 → C/N=C1/N=C2N=CC=C21: 17 ± 9, -113 ± 9
BOC(=C=C=O)CC → CCC1=C(C#[O+])[BH2-]O1: 26 ± 2, -24 ± 2
C=C=C(CC)C(=C)CC → C=C1CC(CC)=C1CC: 149 ± 2, -28 ± 2
C=C=C/C(O)=C/C → C=C1C=C(O)C1C: 152 ± 1, -15 ± 1
BN/C=N\CO → OC[N+]1=CN[BH2-]1: 155 ± 2, 10 ± 2
C/C(Cl)=N/C(S)=C/O → C[C@@]1(Cl)N=C(S)[C@@H]1O: 166 ± 2, 25 ± 2
CC(C)=C(C)C(=N)S → CC1=C(S)NC1(C)C: 181 ± 2, 58 ± 2
C/C=C(CO)\C(O)=C/C → C[C@@H]1C(O)=C(CO)[C@H]1C: 205 ± 2, 15 ± 2
C/C=C/C1=CCC1 → C[C@@H]1C=C2CC[C@H]21: 240 ± 1, 138 ± 1
C=CC1=C(C)C(C)O1 → C[C@@H]1OC2=CC[C@]21C: 262 ± 1, 169 ± 1